Lowest calculated barriers found (gas phase, electronic energies; relative to separate molecules; products apart, ions in contact; closed-shell steps only; from a machine-learned potential)

product, barrier, reaction energy (kJ/mol)

C=CC(Cl)(CS)C(C)(C)C
C/C=C(\Cl)C(C)(C)C.C=S	180 ± 3	90 ± 3
C/C=C(/Cl)C(C)(C)C.C=S	194 ± 3	115 ± 3
C=C/C(=C\S)C(C)(C)C.Cl	200 ± 3	59 ± 3
CC(C)(C)[C@]1(Cl)C[C@H]1CS	306 ± 3	15 ± 3
C[C@H]1CC(C)(C)[C@@]1(Cl)CS	320 ± 9	-10 ± 3
CSC/C=C(\Cl)C(C)(C)C	334 ± 3	-22 ± 3
C=C/C=C(/Cl)C(C)(C)C.S	340 ± 9	74 ± 3
C=CC(S)(Cl)CC(C)(C)C	362 ± 9	15 ± 3
C=C(CC)NC(C)=S
C=C(CC)/N=C(\C)S	144 ± 2	33 ± 2
C=C([S-])/[NH+]=C(\C)CC	200 ± 2	104 ± 2
C#CCC.CC(=N)S	283 ± 2	176 ± 2
C.C=C(CC)N=C=S	364 ± 2	35 ± 2
C/C=C(\N)CC(C)=S	368 ± 2	24 ± 2
O[C@H]1CCCN2[C@H](O)[C@@]12Cl
Cl.O=CC1=NCCCC1O	109 ± 3	-35 ± 3
O=CN1CCC[C@H](O)[C@H]1Cl	195 ± 3	-146 ± 3
C=N/C(=C/F)CC1SN1C
CN1S[C@H]1CC1=NC[C@@H]1F	146 ± 3	8 ± 3
C=N/C(=C/F)C/C(S)=N/C	192 ± 9	-76 ± 3
C=N/C(=C/F)CC(S)N=C	237 ± 9	-45 ± 3
C=N/C(=C/F)CS/C=N/C	253 ± 9	-62 ± 3
C=NC([S-])CC(CF)=[N+]=C	295 ± 9	133 ± 9
C1OC2PN12.O=C=C=C=C=S
C1OC2P=[N+]12.O=C=CC#C[S-]	57 ± 9	-23 ± 9
C1OC2P=[N+]12.[O-]C#CC=C=S	89 ± 9	31 ± 9
C1OC2P=[N+]12.[O-]C=C=C=C=S	96 ± 9	51 ± 9
C=C1NC(=C=O)S1.NCC(=O)NO
CC1=[NH+]/C(=C(/[O-])O/C(CN)=N\O)S1	74 ± 4	-111 ± 4
FC1NNCS1.SC1=NCC1
F[C@H]1NN([C@@]2(S)CCN2)CS1	198 ± 3	-63 ± 3
C=CN(C)C(C)(C)CC
C/C=N\C.C=C(C)CC	243 ± 3	68 ± 3
C/C=N\C.CC=C(C)C	243 ± 3	64 ± 3
CC1CCN(C)C1(C)C	468 ± 3	-65 ± 3